Calculated reactions, lowest barriers found (gas phase, electronic energies; reactants and products apart)

# CCCC(=S)S.Cc1co[nH]on1O

| product | barrier (kJ/mol) | reaction energy (kJ/mol) |
|---|---|---|
| CCCC(=S)S[C@@H]1ONON(O)[C@H]1C | 98 ± 4 | -114 ± 4 |
| CC1=[N+]([O-])ONOC1.CCCC(=S)S | 101 ± 4 | -22 ± 4 |


# C=CC(O)CN

| product | barrier (kJ/mol) | reaction energy (kJ/mol) |
|---|---|---|
| C/C=C/O.C=N | 227 ± 2 | 91 ± 2 |
| C/C=C\O.C=N | 234 ± 2 | 90 ± 2 |
| C=CC(=C)O.N | 299 ± 2 | 37 ± 2 |
| C[C@@H]1[C@@H](N)[C@H]1O | 304 ± 2 | 29 ± 2 |
| C=C.NCC=O | 382 ± 2 | 74 ± 2 |
| C=CC=O.CN | 407 ± 2 | 65 ± 2 |
| OC1CCNC1 | 420 ± 2 | -38 ± 2 |


# COC(O)/C=C/c1ccc(F)cc1

| product | barrier (kJ/mol) | reaction energy (kJ/mol) |
|---|---|---|
| CO.O=C/C=C/c1ccc(F)cc1 | 187 ± 4 | 41 ± 4 |
| COC=C=Cc1ccc(F)cc1.O | 322 ± 4 | 124 ± 4 |